Computed reactant, transition state and product (gas phase, no zero-point energy; ±1.4 kcal/mol)

C=C[C@]1(N)C(=C)[C@H]1Br → C=C=CC(=[NH2+])C=C.[Br-] (loss of bromide)

Start (Å)
C -0.988 1.475 1.833
C -0.478 0.346 1.345
C 0.121 0.222 -0.006
N 0.027 1.400 -0.821
C 0.173 -1.130 -0.622
C -0.422 -2.086 -1.316
C 1.415 -0.611 -0.074
Br 2.851 -0.103 -1.237
H -0.971 2.387 1.254
H -1.419 1.502 2.823
H -0.496 -0.564 1.934
H 0.663 1.336 -1.607
H -0.910 1.490 -1.191
H 0.135 -2.943 -1.672
H -1.474 -2.029 -1.555
H 1.804 -0.993 0.859

Saddle point (Å), 23.3 kcal/mol above the start
C -1.025 1.690 1.837
C -0.416 0.555 1.470
C 0.204 0.345 0.175
N 0.045 1.219 -0.820
C 0.194 -1.528 -0.662
C -0.392 -2.290 -1.553
C 1.140 -0.759 -0.035
Br 2.983 -0.091 -1.099
H -1.067 2.554 1.188
H -1.476 1.783 2.813
H -0.360 -0.282 2.152
H 0.662 1.134 -1.614
H -0.782 1.783 -0.892
H 0.180 -2.690 -2.386
H -1.440 -2.552 -1.491
H 1.580 -1.171 0.865

Product (Å), -6.7 kcal/mol from the start
C -0.578 1.960 2.105
C -0.744 0.691 1.727
C -0.264 0.180 0.437
N -0.244 0.935 -0.611
C 0.342 -1.812 -0.789
C 0.409 -2.392 -1.947
C 0.222 -1.184 0.367
Br 1.915 0.655 -2.688
H -0.063 2.677 1.479
H -0.926 2.303 3.068
H -1.197 -0.032 2.391
H 0.404 0.727 -1.469
H -0.618 1.869 -0.536
H 1.273 -2.209 -2.574
H -0.403 -3.008 -2.308
H 0.506 -1.662 1.295

Bond lengths, start to saddle to product (Å; atoms in order): C3–C5 1.49, 2.05, 2.42; C7–Br8 1.92, 2.23, 3.95


CSC1C(=O)OC([O-])=C1CC(C)=O → CC(=O)CC1=C(S)C(=O)OC1=O.[CH3-]

Start (Å)
O 2.410 -0.554 -0.093
C 1.357 -0.202 0.422
O 1.410 0.153 1.861
C 0.210 0.600 2.245
O -0.006 1.046 3.344
C -0.793 0.438 1.103
C 0.063 -0.013 -0.007
C -0.388 -0.249 -1.414
C -0.271 1.063 -2.152
C 1.129 1.462 -2.552
O -1.230 1.779 -2.379
H -1.347 1.369 0.962
H 0.264 -0.992 -1.881
H -1.423 -0.590 -1.445
H 1.855 1.131 -1.809
H 1.182 2.535 -2.715
H 1.366 0.950 -3.488
C -1.105 -2.181 1.948
S -2.133 -0.743 1.608
H -1.755 -3.053 1.978
H -0.588 -2.078 2.900
H -0.377 -2.293 1.144

Saddle point (Å), 68.3 kcal/mol above the start
O 2.871 0.034 -0.127
C 1.843 0.174 0.512
O 1.902 0.680 1.820
C 0.615 0.759 2.331
O 0.434 1.092 3.478
C -0.297 0.318 1.273
C 0.479 -0.072 0.181
C 0.041 -0.541 -1.172
C -0.143 0.637 -2.111
C 1.112 1.324 -2.592
O -1.243 1.005 -2.473
H -1.774 1.313 2.224
H 0.813 -1.198 -1.581
H -0.904 -1.076 -1.120
H 1.895 1.311 -1.838
H 0.878 2.334 -2.916
H 1.487 0.759 -3.450
C -2.035 -2.093 1.412
S -1.962 0.040 1.541
H -3.085 -2.333 1.571
H -1.398 -2.497 2.195
H -1.702 -2.392 0.418

Product (Å), 55.9 kcal/mol from the start
O 2.621 -0.297 -0.015
C 1.623 0.064 0.601
O 1.731 0.519 1.923
C 0.467 0.879 2.376
O 0.289 1.301 3.512
C -0.450 0.648 1.310
C 0.257 0.135 0.218
C -0.243 -0.286 -1.123
C -0.262 0.879 -2.093
C 1.081 1.421 -2.510
O -1.301 1.345 -2.519
H -2.044 1.304 2.761
H 0.436 -1.050 -1.516
H -1.254 -0.691 -1.064
H 1.796 1.376 -1.692
H 0.972 2.432 -2.895
H 1.468 0.778 -3.304
C -1.302 -3.037 1.038
S -2.155 0.976 1.464
H -1.821 -3.794 1.601
H -1.171 -2.047 1.444
H -0.907 -3.272 0.064

Bond lengths, start to saddle to product (Å; atoms in order): C6–H12 1.09, 2.02, 2.25; C18–S19 1.80, 2.14, 4.12; H12–S19 2.34, 1.46, 1.34